Computed barriers and reaction energies (gas phase, electronic energies; products apart; machine-learned potential, ±0.8 kcal/mol)

reactant: FC1=[C:4](P)CCSN[CH:3]1[S:2][CH3:1]
product: FC1=[CH:3]NSCC[CH:4]1P.[CH2:1]=[S:2]
bonds: broken C1-H5, S2-C3; formed C4-H5
barrier: 48.0 kcal/mol
reaction energy: 29.3 kcal/mol

reactant: C[S:1][CH:2]1C(F)=C(P)CCS[NH:3]1
product: C[SH:1].FC1=C(P)CCS[N:3]=[CH:2]1
bonds: broken S1-C2, N3-H4; formed S1-H4
barrier: 48.9 kcal/mol
reaction energy: 14.2 kcal/mol

reactant: C[S:1][CH:2]1NSCCC([PH2:3])=C1F
product: C[SH:1].FC1=[CH:2]NSCCC1=[PH:3]
bonds: broken S1-C2, P3-H4; formed S1-H4
barrier: 56.1 kcal/mol
reaction energy: 20.8 kcal/mol

reactant: C[S:1]C1C(F)=C(P)CCS[NH:2]1
product: C[SH+:1]C1C(F)=C(P)CCS[N-:2]1
bonds: broken N2-H3; formed S1-H3
barrier: 59.9 kcal/mol
reaction energy: 59.4 kcal/mol

reactant: CSC1C(F)=C(P)C[CH2:3][S:2][NH:1]1
product: CSC(/C(F)=C(/P)C[CH:3]=[S:2])[NH2:1]
bonds: broken N1-S2, C3-H4; formed N1-H4
barrier: 61.3 kcal/mol
reaction energy: 6.4 kcal/mol

reactant: CS[CH:1]1NSCCC(P)=[C:2]1[F:3]
product: CS[C:1]1=[C:2]=C(P)CCSN1.[FH:3]
bonds: broken C1-H4, C2-F3; formed F3-H4
barrier: 79.8 kcal/mol
reaction energy: 30.0 kcal/mol